Calculated reactions (gas phase, electronic energies; closed-shell steps only)

reaction, barrier (kcal/mol)
CC1=C=CP(O)C(CN)C1 >> C#C[C@@H](C)C[C@H](CN)P=O  24.9 ± 0.7
CC1=C=CP(O)C(CN)C1 >> CC1=C2[CH-]P(O)C(C[NH2+]2)C1  41.1 ± 0.7
CC1=C=CP(O)C(CN)C1 >> C#CC(=C)C.NC/C=P/O  45.5 ± 0.7
CC1=C=CP(O)C(CN)C1 >> C=CCN.CC#C/C=P\O  46.5 ± 0.7
CC1=C=CP(O)C(CN)C1 >> CC(=C=CP=O)CCCN  67.4 ± 0.8
N[C@@H]1C(=C=S)[C@H]1Br >> NC(Br)C=C=C=S  12.3 ± 0.5
N[C@@H]1C(=C=S)[C@H]1Br >> NC1C(=S)/C1=C\Br  30.2 ± 2.1
N[C@@H]1C(=C=S)[C@H]1Br >> N[C@@H]1SC#C[C@H]1Br  39.9 ± 0.6
N[C@@H]1C(=C=S)[C@H]1Br >> N[C@@H]1C#CS[C@H]1Br  70.9 ± 2.2
BC1(C)CCC1(C)C >> CC1BCCC1(C)C  18.6 ± 0.6
BC1(C)CCC1(C)C >> CC1BC(C)(C)CC1  23.4 ± 0.6
CC1(C)CCSN1 >> CC(C)(N)CC=S  70.8 ± 0.5
CC1(C)CCSN1 >> C=C(C)CCSN  72.2 ± 0.5